Isomers, calculated energies in kcal/mol (electronic energies, gas phase; best shapes found; from a machine-learned potential, ±0.7 kcal/mol)

isomer,energy
CC(=O)[C@@]1(Cl)CN[C@H]1C,0.0
C[C@@H]1NC[C@]1(Cl)CC=O,4.1
C[C@@H]1NC[C@]1(Cl)[C@@H]1CO1,25.4

isomer,energy
CSB1C=C(C)C(C)CC1,0.0
C=C(C)/C(C)=C/CBSC,29.4
C=C(C)C1(C)CCB1SC,32.1
C=CC(C)(BSC)C(=C)C,38.0